Loss of hydrogen cyanide: 4 computed examples (electronic energies, gas phase; products apart; closed-shell steps only; machine-learned potential, ±0.03 eV)

barrier, reaction energy in eV
- C=NOC(=O)CCC(C)=O → C#N.CC(=O)CCC(=O)O: 1.53, -1.43
- C=NOC(=O)CCC → C#N.CCCC(=O)O: 1.52, -1.43
- C=NOC(=O)Cc1ccc(Cl)cc1 → C#N.O=C(O)Cc1ccc(Cl)cc1: 1.53, -1.42
- CP(C)CC(=O)O/N=C/B(O)O → C#N.CP(C)CC(=O)OB(O)O: 2.40, -2.25